[1,6] hydrogen shift, calculated (electronic energies, gas phase; closed-shell steps only)

(barrier, reaction energy; eV)
- CC(C)(C[OH2+])CC#N → CC(C)(CO)CC#[NH+]: 0.44 ± 0.02, -0.23 ± 0.02
- C=C1CBC(C)(CC=N)O1 → C=C1C=[BH-]C(C)(CC=[NH2+])O1: 1.55 ± 0.03, 0.87 ± 0.03
- CC1=C=C(N=S)OCN1 → CC1=C=C(N=[SH+])OC[N-]1: 1.89 ± 0.09, 0.13 ± 0.09
- C=C(F)S/C(Br)=C/N → C/C(F)=[S+]\[C-](Br)C=N: 2.44 ± 0.02, 1.51 ± 0.02
- N=CNC#C/C=C/BN → N=[C-][NH+]=C=C=CCBN: 3.72 ± 0.09, 2.38 ± 0.09
- C/N=C1\COC(O)=CN1C → C=N[C-]1COC(O)C=[N+]1C: 3.80 ± 0.03, 1.15 ± 0.03